Loss of hydrogen bromide: 12 computed examples (gas phase, electronic energies; products apart; closed-shell steps only)

reaction energy, barrier in kJ/mol
ONN(Br)N1C(=S)N1COF>>Br.O/N=N\N1C(=S)N1COF  -83 ± 3  88 ± 3
N/C(=C/O)C(Br)=C=S>>Br.NC(=C=C=S)C=O  9 ± 3  110 ± 9
N/C(=C/O)C(Br)=C=S>>Br.N=C(C=O)C=C=S  3 ± 3  154 ± 2
OCCC(S)Br>>Br.OCCC=S  72 ± 2  159 ± 2
OCCC(S)Br>>Br.OC/C=C\S  83 ± 2  192 ± 2
C=C1CCC(C)(Br)C1>>Br.C=C1CC=C(C)C1  86 ± 2  202 ± 2
C[C@]1(F)CN=C[C@@]1(Br)CN>>Br.CC1(F)C=NC=C1CN  103 ± 3  213 ± 3
COC1=N[C@H](Br)[C@@H](Br)C1>>Br.COC1=NC(Br)C=C1  84 ± 3  231 ± 3
C[C@H]1C[C@]1(Br)P(C)S>>Br.CC1C=C1P(C)S  181 ± 2  243 ± 3
ClCOCCBr>>Br.C=COCCl  82 ± 2  259 ± 2
COC1=N[C@H](Br)[C@@H](Br)C1>>Br.COC1=NC(Br)=CC1  93 ± 3  266 ± 3
COC/C(Br)=C\N>>Br.COC=C=CN  129 ± 2  319 ± 2